Calculated reactions, lowest barriers found (electronic energies, gas phase; products apart; ±1.5 kJ/mol)

Start: NCOC[SiH3]
- C1N[SiH2]CO1.[H][H]: ΔE 7 kJ/mol, barrier 218 kJ/mol
- C=N.OC[SiH3]: ΔE 80 kJ/mol, barrier 247 kJ/mol
- COCN[SiH3]: ΔE -66 kJ/mol, barrier 252 kJ/mol
- C[SiH2]OCN: ΔE -202 kJ/mol, barrier 270 kJ/mol
- CN.O=C[SiH3]: ΔE 64 kJ/mol, barrier 275 kJ/mol
- C=[SiH2].NCO: ΔE 117 kJ/mol, barrier 284 kJ/mol
- [CH-]1OC[NH2+][SiH2]1.[H][H]: ΔE 253 kJ/mol, barrier 321 kJ/mol
- NC1OC[SiH2]1.[H][H]: ΔE 126 kJ/mol, barrier 327 kJ/mol